Loss of dimethylamine: 6 computed examples (gas phase, electronic energies; products apart; closed-shell steps only; machine-learned potential, ±0.6 kcal/mol)

barrier, reaction energy in kcal/mol
C[C@@H]([C@H](F)CCl)N(C)C>>C=CC(F)CCl.CNC  68.4  22.3
C[C@@H]([C@H](F)CCl)N(C)C>>C/C=C(\F)CCl.CNC  64.7  19.1
CN(C)CC(C=O)OC(F)(F)F>>C=C(C=O)OC(F)(F)F.CNC  48.6  19.1
CN(C)CCC=O>>C=CC=O.CNC  50.6  18.4
CC(C=O)N(C)C>>C=CC=O.CNC  66.2  18.9
CN[C@@](C)(OC)[C@H](C)OC>>CNC.COC(C)C(C)=O  64.5  1.9